Lowest calculated barriers found (gas phase, electronic energies; products apart)

Reactions of CC[C@H](C)[C@@H]1C=CO1

| product | barrier (kcal/mol) | reaction energy (kcal/mol) |
|---|---|---|
| CCC(C)/C=C/C=O | 25 ± 1 | -27 ± 1 |
| C/C=C\C.C1=COC1 | 64 ± 1 | +28 ± 1 |
| C#C.CCC(C)C=O | 66 ± 1 | +17 ± 1 |
| C1=COC1.C=CCC | 68 ± 1 | +29 ± 1 |

Reactions of C=N[C@H]1O[C@@H]1OC

| product | barrier (kcal/mol) | reaction energy (kcal/mol) |
|---|---|---|
| C/N=C\C(=O)OC | 37 ± 1 | -35 ± 1 |
| C=NC(C=O)OC | 46 ± 1 | -13 ± 1 |
| C=NC(=O)COC | 52 ± 1 | -21 ± 1 |
| C=NCC(=O)OC | 56 ± 2 | -35 ± 1 |
| COC1CN=CO1 | 59 ± 2 | -34 ± 1 |